Isomers by computed energy, kcal/mol (gas phase, no zero-point energy; best shapes found; ±0.5 kcal/mol)

N/C=C\N=C\CS < N/C=C/N=C\CS < N[C@@H]1C=N[C@@H]1CS < SC[C@H]1N[C@H]2N[C@H]21
0.0, 5.7, 14.3, 33.6

C[C@@H]1C(CO)=CO[C@@]1(C)Cl < C/C(=C(/C=O)CO)C(C)Cl < C[C@@H](Cl)[C@]1(C)OC=C1CO
0.0, 5.9, 22.8

CC1CN(C)CS1 < CN1CCCSC1 < C=NCC(C)SC < C/C=C\N(C)CS < C=CCN(C)CS
0.0, 1.0, 11.2, 17.0, 19.8

N=C1C(=O)C=NC(Cl)=C1N < N=C1C(=O)[C@@H]2N=C(Cl)[C@]12N < N[C@@]12C=N[C@]1(Cl)NC2=C=O
0.0, 41.4, 58.8